Easiest reactions found, calculated (gas phase, electronic energies; products apart; closed-shell steps only)

Reactant: C#C/C(C)=C(/O)C(C)F
Product: C=C=C(C)/C(O)=C(\C)F
Barrier: 56.1 ± 0.7 kcal/mol
Reaction energy: 3.0 ± 0.6 kcal/mol

Reactant: C#C/C(C)=C(/O)C(C)F
Product: C=C=C(C)[C@@]1(O)C[C@@H]1F
Barrier: 62.8 ± 0.6 kcal/mol
Reaction energy: 19.6 ± 0.6 kcal/mol

Reactant: C#C/C(C)=C(/O)C(C)F
Product: C/C=C(\O)C(C)=C=CF
Barrier: 70.6 ± 0.6 kcal/mol
Reaction energy: 4.7 ± 0.6 kcal/mol

Reactant: C#C/C(C)=C(/O)C(C)F
Product: C/C=C(/O)C(C)=C=CF
Barrier: 79.4 ± 0.6 kcal/mol
Reaction energy: 9.4 ± 0.6 kcal/mol

Reactant: C#C/C(C)=C(/O)C(C)F
Product: CC=C=C(C)/C(O)=C/F
Barrier: 84.3 ± 0.6 kcal/mol
Reaction energy: 4.7 ± 0.6 kcal/mol

Reactant: CC#CCN(S)/C(N)=C\C
Product: CC#CCN([S-])C(=[NH2+])CC
Barrier: 23.8 ± 0.7 kcal/mol
Reaction energy: -16.0 ± 0.7 kcal/mol

Reactant: CC#CCN(S)/C(N)=C\C
Product: C=C=C(C)C(C)/C(N)=N/S
Barrier: 28.3 ± 0.7 kcal/mol
Reaction energy: -22.8 ± 0.7 kcal/mol

Reactant: CC#CCN(S)/C(N)=C\C
Product: C=C/C(N)=N/CC#CC.S
Barrier: 39.1 ± 2.1 kcal/mol
Reaction energy: -3.2 ± 0.7 kcal/mol

Reactant: CC#CCN(S)/C(N)=C\C
Product: CC#CCN(S)C(=N)CC
Barrier: 56.0 ± 0.7 kcal/mol
Reaction energy: -11.0 ± 0.7 kcal/mol

Reactant: CC#CCN(S)/C(N)=C\C
Product: CC#CC[NH+]([S-])C(=N)CC
Barrier: 58.1 ± 0.7 kcal/mol
Reaction energy: 5.1 ± 0.7 kcal/mol